Calculated reactions (gas phase, electronic energies; relative to separate molecules; closed-shell steps only; from a machine-learned potential)

reaction, barrier (eV)
C#C[C@@H]1CN[C@@]1(C)CCl -> C=C=CCNC(=C)CCl | 2.10 ± 0.03
C#C[C@@H]1CN[C@@]1(C)CCl -> C#CC(CN)/C(C)=C/Cl | 2.79 ± 0.03
C#C[C@@H]1CN[C@@]1(C)CCl -> C=C=CCN/C(C)=C/Cl | 3.04 ± 0.03
CN=C=C(C)CBr -> C=C(C)/C(Br)=N/C | 0.88 ± 0.02
CN=C=C(C)CBr -> C=N[C]C(C)CBr | 2.91 ± 0.02
CN=C=C(C)CBr -> C=N/C=C(\C)CBr | 3.23 ± 0.02
CC=C=C(C)OC#CN -> CC#CC(C)C(N)=C=O | 0.72 ± 0.03
CCOC(C)(Cl)C(C)=O -> C=C(OCC)C(C)=O.Cl | 1.71 ± 0.03
CCOC(C)(Cl)C(C)=O -> CC(=O)C(C)=O.CCCl | 2.77 ± 0.03
CCOC(C)(Cl)C(C)=O -> C=C.CC(=O)C(C)(O)Cl | 2.93 ± 0.03
CCOC(C)(Cl)C(C)=O -> C=C(O)C(C)(Cl)OCC | 3.12 ± 0.03
CCOC(C)(Cl)C(C)=O -> CCOC(CCl)C(C)=O | 3.16 ± 0.03
CCOC(C)(Cl)C(C)=O -> C[C@@]1(O)CCO[C@@]1(C)Cl | 3.45 ± 0.03
C[C@@]1(C(=O)Cl)S[C@H]1N -> CC([S-])(C=[NH2+])C(=O)Cl | 1.07 ± 0.02
C[C@@]1(C(=O)Cl)S[C@H]1N -> CC(S)(C=N)C(=O)Cl | 1.27 ± 0.02
C[C@@]1(C(=O)Cl)S[C@H]1N -> C/C(SC=[NH2+])=C(\[O-])Cl | 1.68 ± 0.03
C[C@@]1(C(=O)Cl)S[C@H]1N -> C[C@@]1(Cl)C(=O)S[C@H]1N | 2.02 ± 0.03
C[C@@]1(C(=O)Cl)S[C@H]1N -> C[C@]1([C]N)S[C@]1(O)Cl | 2.38 ± 0.02
C[C@@]1(C(=O)Cl)S[C@H]1N -> C/C(C(=O)Cl)=C(\N)S | 2.40 ± 0.09
C[C@@]1(C(=O)Cl)S[C@H]1N -> C=C(C(=O)Cl)C(N)S | 2.66 ± 0.09
C[C@@]1(C(=O)Cl)S[C@H]1N -> C/C(C(N)=S)=C(/O)Cl | 3.59 ± 0.09
CC1(O)CSNCO1 -> CC(=O)CSNCO | 2.13 ± 0.02
CC1(O)CSNCO1 -> C=NSCC(C)(O)O | 2.79 ± 0.02
CC1(O)CSNCO1 -> C/C(O)=C/SNCO | 2.87 ± 0.02
CC1(O)CSNCO1 -> [CH2-][SH+]NCOC(C)=O | 2.93 ± 0.02
CC1(O)CSNCO1 -> C=C1CSNCO1.O | 3.00 ± 0.02
CC1(O)CSNCO1 -> CC1=CSNCO1.O | 3.01 ± 0.02
CC1(O)CSNCO1 -> CC(O)(CS)OC=N | 3.08 ± 0.09
CC1(O)CSNCO1 -> CSNCOC(C)=O | 3.60 ± 0.03
CC(CBr)OP.[SiH3][C@H]1[C@H]2C[C@@H]12 -> C[C@@H](CBr)OP[C@H]([SiH3])C1CC1 | 2.21 ± 0.04
O=CCC(O)Br -> Br.O=CCC=O | 1.50 ± 0.02
O=CCC(O)Br -> C=CO.O=CBr | 1.61 ± 0.02
O=CCC(O)Br -> Br.O=C/C=C/O | 1.87 ± 0.02
O=CCC(O)Br -> Br.O=C/C=C\O | 1.99 ± 0.02
O=CCC(O)Br -> O[C@@H]1C[C@@H](Br)O1 | 2.10 ± 0.02
O=CCC(O)Br -> O/C=C/C(O)Br | 3.06 ± 0.02
O=CCC(O)Br -> O=CC(O)CBr | 3.12 ± 0.02
O=CCC(O)Br -> CC=O.O=CBr | 4.01 ± 0.02
CC(=O)C=C=C(C)N -> CC(=N)C1=CC1(C)O | 2.05 ± 0.02
CC(=O)C=C=C(C)N -> C=C(N)/C=C\C(C)=O | 2.39 ± 0.02
CC(=O)C=C=C(C)N -> C=C([NH3+])/[C-]=C/C(C)=O | 3.39 ± 0.03
CC(=O)C=C=C(C)N -> C#CC(=C)N.CC=O | 3.55 ± 0.03
C[C@@]1(F)C[C@@]1(F)[SiH3] -> C[C@@]1(F)C[C@@H]1[SiH2]F | 2.20 ± 0.02
C[C@@]1(F)C[C@@]1(F)[SiH3] -> CC(F)CC(F)=[SiH2] | 2.72 ± 0.09
C[C@@]1(F)C[C@@]1(F)[SiH3] -> CC1(F)C=C1[SiH3].F | 2.92 ± 0.02
C[C@@]1(F)C[C@@]1(F)[SiH3] -> C=C1CC1(F)[SiH3].F | 3.10 ± 0.02
C[C@@]1(F)C[C@@]1(F)[SiH3] -> CC1=CC1(F)[SiH3].F | 3.11 ± 0.02
C[C@@]1(F)C[C@@]1(F)[SiH3] -> CC1(F)CC1=[SiH2].F | 3.35 ± 0.02
CC(=S)C1=C/C(=N/[SiH3])C1 -> C=C(C=C=N[SiH3])C(C)=S | 1.24 ± 0.03
CC(=S)C1=C/C(=N/[SiH3])C1 -> C=C(S)C1=C/C(=N/[SiH3])C1 | 2.60 ± 0.03
CC(=S)C1=C/C(=N/[SiH3])C1 -> CC(=S)C1=C=C(N[SiH3])C1 | 3.52 ± 0.03
CC(=S)C1=C/C(=N/[SiH3])C1 -> CC(=S)C1=CC(N[SiH3])=C1 | 4.28 ± 0.03
N=C1OCCC1C1CCC1 -> N#CC(CCO)C1CCC1 | 2.91 ± 0.03
N=C1OCCC1C1CCC1 -> N=C=C(CCO)C1CCC1 | 3.78 ± 0.03
N=C1OCCC1C1CCC1 -> CCC/C=C1/CCOC1=N | 3.90 ± 0.03
N=C1OCCC1C1CCC1 -> N=CC(CC=O)C1CCC1 | 3.91 ± 0.03